Isomers by computed energy, kcal/mol (gas phase, electronic energies; best shapes found; from a machine-learned potential, ±0.6 kcal/mol)

Cc1cc(CC(=O)O)no1  0.0
Cc1cc(C=C(O)O)no1  12.7
CC(=O)/C=C1/CC(=O)ON1  20.8
C=C=C/C(CC(=O)O)=N\O  44.8
CC1=C=C(CC(=O)O)NO1  56.9

NC(=O)CB(O)O  0.0
C=C(N)OB(O)O  5.3
N=C(O)CB(O)O  14.3
N/C(O)=C/B(O)O  16.0
NC1(O)CB(O)O1  35.7